Calculated reaction energies (gas phase, electronic energies; ±3 kJ/mol)

Start: CC(C)C1(CO)[BH2-][S+]1C

| product | reaction energy (kJ/mol) |
|---|---|
| CSBC(CO)C(C)C | -82 |
| CCCC1(CO)[BH2-][S+]1C | 0 |